[1,2] hydrogen shift, calculated barrier and reaction energy (electronic energies, gas phase; closed-shell steps only; machine-learned potential)

barrier, reaction energy in kJ/mol
C=C(CF)C(=O)C1C=CNC1 → C=C(CF)/C([O-])=C1\CC=[NH+]C1: 284 ± 3, +163 ± 3
COC(=N)Cc1cccs1 → CO/C([NH-])=C/C1C=CC=[S+]1: 320 ± 9, +259 ± 9
CC1=C(S)COCN1 → CC1=[NH+]COCC1[S-]: 176 ± 2, +125 ± 2
COC(=O)C=S(C)(=O)[O-] → [CH2-][OH+]C(=O)C=S(C)(=O)[O-]: 367 ± 3, +300 ± 3
CC(=N\S)/C(=N/O)C(C)N → CC(=[NH+]\[S-])/C(=N/O)C(C)N: 208 ± 3, +3 ± 3
COC[n+]1ccccc1 → COC[NH+]1[C]C=CC=C1: 473 ± 3, +431 ± 9
C=NNC#COC(=O)O → C=N/N=C\[C]OC(=O)O: 311 ± 3, +92 ± 3
C=CCN1CC(O)(NC)C=N1 → C=CCN1CC(O)(NC)[C]N1: 332 ± 3, +157 ± 3
C=NC(N)C(Cl)(Cl)NO → C=NC(N)C(Cl)(Cl)[NH2+][O-]: 230 ± 3, +91 ± 3
C=CC/C=[O+]\C → [CH2+]/C=C/COC: 105 ± 1, +68 ± 1